Calculated relative energies of isomers, eV (electronic energies, gas phase; best shapes found; from a machine-learned potential, ±0.02 eV)

| isomer | energy |
|---|---|
| O/N=c1\ccnns1 | 0.00 |
| O=NC1C=CN=NS1 | 0.98 |
| [O-]/N=C1\CC=NN=[S+]1 | 1.26 |